Calculated reactions, lowest barriers found (electronic energies, gas phase; reactants and products apart; machine-learned potential)

C#CCC(=O)O.CS

| product | barrier (kcal/mol) | reaction energy (kcal/mol) |
|---|---|---|
| C#CCC(O)(O)SC | 39.1 ± 0.6 | +0.2 ± 0.6 |
| C#CCC(=O)SC.O | 42.9 ± 0.6 | +1.4 ± 0.6 |
| C=C(CC(=O)O)SC | 52.5 ± 2.1 | -38.9 ± 0.6 |
| CS/C=C\CC(=O)O | 55.6 ± 2.1 | -38.9 ± 0.6 |
| C#CCC(=O)CS.O | 77.3 ± 0.6 | +7.6 ± 0.6 |
| OC1(CS)CC=CO1 | 104.1 ± 0.6 | -27.6 ± 0.6 |

---

C#CCCO.CS

| product | barrier (kcal/mol) | reaction energy (kcal/mol) |
|---|---|---|
| C=C(CCO)SC | 44.2 ± 0.6 | -37.5 ± 0.5 |

---

C#Cc1ccc(C(F)(F)F)cc1.CO

| product | barrier (kcal/mol) | reaction energy (kcal/mol) |
|---|---|---|
| CO/C=C/c1ccc(C(F)(F)F)cc1 | 47.4 ± 1.0 | -33.3 ± 1.0 |
| C#CC1=C[C@@H](OC)[C@H](C(F)(F)F)C=C1 | 65.1 ± 1.0 | +17.6 ± 1.0 |
| C#CC1=CC=C(C(F)(F)F)CC1OC | 65.2 ± 1.0 | +15.1 ± 1.0 |
| C#CC1(OC)C=CC(C(F)(F)F)=CC1 | 68.2 ± 1.0 | +21.4 ± 1.0 |

---

C#C.CO

| product | barrier (kcal/mol) | reaction energy (kcal/mol) |
|---|---|---|
| C=COC | 47.0 ± 0.3 | -35.1 ± 0.2 |
| C=CCO | 62.0 ± 0.3 | -39.8 ± 0.2 |
| C/C=C\O | 73.8 ± 0.2 | -45.5 ± 0.2 |
| C#CC.O | 89.4 ± 0.2 | -19.6 ± 0.2 |